Hydrogen transfer between molecules, calculated (gas phase, electronic energies; relative to the pair in contact; products in contact)

reaction energy in kJ/mol
- C#CCCN=C=O.[OH-] → C#CC/C=N\[C-]=O.O: 18 ± 2
- O=C=NCS.[Cl-] → Cl.O=C=NC[S-]: 75 ± 2
- O=C=NCCC(=O)O.O=[N+]=O → O=C(O)C/C=N/C#[O+].O=NO: -56 ± 3
- C=C[O-].O=C=NCCF → C=C=O.[O-]/C=N/CCF: 40 ± 3
- CC#[O+].O=C=NCBr → CC=O.[O+]#C/N=C/Br: 55 ± 2
- CC#[O+].COC(=O)CN=C=O → C=C=O.COC(=O)CN=C=[OH+]: 131 ± 3
- O=C=NCc1ccncc1.[OH-] → O.O=C=NC=C1C=C[N-]C=C1: -57 ± 3
- O=C=NCCF.O=[N+]=O → O=NO.[O+]#C/N=C/CF: -61 ± 3
- CN=C=O.[OH-] → C=N[C-]=O.O: 10 ± 2
- CC(=O)CN=C=O.[C-]#N → C#N.C/C([O-])=C\N=C=O: -1 ± 3